Partners for C#COC(C)=O: lowest calculated barriers found (gas phase, no zero-point energy; reactants and products apart; from a machine-learned potential)

| partner | products | barrier (kcal/mol) | reaction energy (kcal/mol) |
|---|---|---|---|
| furan | CC(=O)OC1=C[C@H]2C=C[C@@H]1O2 | 25.3 ± 0.4 | -23.5 ± 0.5 |
| phenol | C=C(OC(C)=O)C1C=CC=CC1=O | 29.5 ± 0.5 | -31.7 ± 0.5 |
| hydrogen fluoride | C#CO.CC(=O)F | 30.4 ± 0.5 | 1.6 ± 0.5 |
| isoprene | C#COC1(C)CC(C)=CCO1 | 31.1 ± 0.5 | -16.4 ± 0.4 |
| ethanol | C=C(OC(C)=O)C(C)O | 54.5 ± 2.0 | -53.4 ± 0.4 |